[R]C1CO1 with hydroxide: computed barriers for 6 substituents R (electronic energies, gas phase; relative to the pair in contact; lowest routes found; ±0.5 kcal/mol)

R = 4-cyanophenyl: N#Cc1ccc(C2CO2)cc1.[OH-] → N#Cc1ccc(C([O-])CO)cc1

barrier, reaction energy (kcal/mol)
H: 8, -36
4-cyanophenyl: 11, -35
cyclopropyl: 11, -37
benzyl: 13, -34
aminomethyl: 14, -30
amino: 16, -31